[1,2] hydrogen shift, calculated (electronic energies, gas phase; closed-shell steps only)

(barrier, reaction energy; kcal/mol)
FC(F)C1C=COC=C1 → FC(F)C1C=CO[C]C1: 73.3 ± 0.6, 53.3 ± 0.6
CC#CCN(C)NC1CC1 → [CH2-][NH+](CC#CC)NC1CC1: 81.6 ± 0.7, 56.6 ± 0.7
C=NCc1cccs1 → [CH2-]/[NH+]=C\c1cccs1: 65.7 ± 0.6, 21.9 ± 0.6
C=NCSC → [CH]NCSC: 81.4 ± 0.4, 33.5 ± 0.4
C/N=C\c1ccc(Cl)cc1 → C=[NH+][CH-]c1ccc(Cl)cc1: 68.5 ± 0.7, 24.6 ± 0.7
CN(C)C/N=C\C=O → C[N+](C)=CN/C=C\[O-]: 49.5 ± 0.6, 3.5 ± 0.6
C/N=C/C#N → C=[NH+][CH-]C#N: 66.8 ± 0.4, 21.1 ± 0.4
ON1C(=S)C1[SH+][C-]1C23OC12C3F → ON1C(=S)[C@@H]1S[C@@H]1[C@@]23O[C@@]12[C@H]3F: 31.4 ± 1.0, -56.2 ± 0.9
C=CC/C=N/CC=O → C=CC/C=[NH+]/C=C\[O-]: 63.9 ± 0.6, 12.0 ± 0.6
C[C+]1CCC(C(C)(C)C)C1 → C[C@@H]1[CH+]C[C@@H](C(C)(C)C)C1: 18.2 ± 0.4, 11.8 ± 0.4
C=NCC#N → [CH]NCC#N: 86.2 ± 0.3, 38.2 ± 0.3